Retro-[2+2] cycloaddition, calculated (gas phase, electronic energies; products apart; closed-shell steps only)

barrier, reaction energy in kcal/mol
NC[C@]1(F)OC[C@@H]1Cl>>C=CCl.NCC(=O)F  58.8 ± 0.6  -2.5 ± 0.6
C[C@]1(N)[C@H](C#CCl)OP1Cl>>C/C(N)=C\C#CCl.O=PCl  50.6 ± 2.1  -1.7 ± 0.7
CCC1NOC1=O>>CCC=N.O=C=O  32.9 ± 0.6  -50.7 ± 0.5
ClC1CPN1>>C=CCl.N=P  57.8 ± 2.0  32.1 ± 0.3
C=C1[C@H](C)O[C@H]1F>>C=C=CC.O=CF  63.1 ± 2.1  9.4 ± 0.5
C[Si@H](O)[C@]1(C)CC=N1>>C#N.C=C(C)[SiH](C)O  46.8 ± 2.1  1.4 ± 0.6
COC1CN(C)C1(C)C>>C=NC.COC=C(C)C  62.5 ± 2.1  15.3 ± 0.6
C[C@H]1O[C@](C)(Cl)[C@@H]1C>>C/C=C(/C)Cl.CC=O  64.7 ± 0.6  12.4 ± 0.6
N[C@H]1OC[C@H]1SS>>C=O.N/C=C\SS  41.8 ± 0.5  11.2 ± 0.5
CC1([SiH2]N)CON1>>C=O.CC(=N)[SiH2]N  37.0 ± 2.1  -28.8 ± 0.5
CC[C@H]1CO[C@@H]1F>>C=O.CC/C=C/F  71.6 ± 0.5  20.0 ± 0.5
C[C@H]1[C@@H](N=S)OP1O>>C/C=C\N=S.O=PO  36.1 ± 2.1  -4.9 ± 2.1